Computed reactions, easiest found (gas phase, electronic energies; ±0.4 kcal/mol)

# N#C[C@@]12N[C@@H]1O2
→ N#CC(=N)C=O: reaction energy -67.0 kcal/mol   Ea = 5.2 kcal/mol
→ N#CC(=O)C=N: reaction energy -65.7 kcal/mol   Ea = 6.2 kcal/mol